Calculated relative energies of isomers, kcal/mol (electronic energies, gas phase; best shapes found)

isomer,energy
O=C/C(Br)=C/CBr,0.0
C=C=C(Br)C(O)Br,22.5 ± 0.5
OC=C=C(Br)CBr,23.6 ± 0.5
OC(Br)C#CCBr,25.8 ± 0.5

isomer,energy
C#C/N=C(/S)CC,0.0
C/C=C(/S)C1=NC1,3.0 ± 0.5
CCC(=S)C1=NC1,3.8 ± 0.5
CC/C(S)=C1C=N/1,18.0 ± 0.5

isomer,energy
COP(=O)([O-])OCc1ccc([N+](=O)[O-])cc1,0.0
COP(=O)([O-])OCc1ccc(ON=O)cc1,6.5 ± 1.1
COP(=O)(O)OC=C1C=CC(=[N+]([O-])[O-])C=C1,24.7 ± 1.1

isomer,energy
O=NCS[C@@H]1C=N[C@@H]1F,0.0
[O-][N+]12CC(SC=N1)C2F,7.7 ± 0.7
F[C@@H]1[C@H]2CN1ON=CS2,13.3 ± 0.6
FC1C=CN1ONC=S,23.0 ± 0.6

isomer,energy
COP(=O)([O-])OCC(N)=O,0.0
COP(=O)([O-])OCC(=N)O,17.8 ± 0.7
COP(=O)(O)OCC(=N)[O-],28.0 ± 0.7
COP1([O-])(O)NC(=O)CO1,31.2 ± 0.7
COP(=O)([O-])O/C=C(\N)O,33.6 ± 0.7

isomer,energy
C/C(=C\O)C([SiH3])Cl,0.0
C/C(=C\Cl)C(O)[SiH3],4.6 ± 0.5
C[C@@]1(CCl)[SiH2][C@H]1O,14.8 ± 0.5

isomer,energy
O/C=C1/CCCS1,0.0
C=CCC(=S)CO,19.0 ± 0.5
OC=C=CCCS,35.1 ± 0.5

isomer,energy
CC[C@@H]1CO[C@@](C)(O)C1=C=O,0.0
C=C(O)OCC(C=C=O)CC,19.8 ± 0.4
C=C(O)OCC(C#CO)CC,49.3 ± 0.4

isomer,energy
NN1CCCNC1,0.0
C=NCCCNN,16.7 ± 0.5
C=NCN(N)CC,17.0 ± 0.5

isomer,energy
CO[C@H]1C[C@](C)(Cl)[C@@H](C)CS1,0.0
CO[C@@]1(S)C[C@H](C)[C@@](C)(Cl)C1,1.2 ± 0.8
C=C(C)[C@@](C)(Cl)C[C@@H](S)OC,21.6 ± 0.8